Easiest computed reactions found for C=CCC1=CC(=O)OC1=O, by partner (gas phase, electronic energies; relative to separate molecules; ±0.03 eV)

| partner | products | barrier (eV) | reaction energy (eV) |
|---|---|---|---|
| borane | B[C@H]1C(=O)OC(=O)[C@@H]1CC=C | -0.22 | -1.28 |
| ozone | O=C1C=C(CC2COOO2)C(=O)O1 | 0.15 | -2.43 |
| formonitrile oxide | C=CC[C@]12ON=C[C@H]1C(=O)OC2=O | 0.48 | -1.72 |
| formic acid | C=CCC1=CC(O)(OC=O)OC1=O | 0.76 | 0.01 |
| hydrazine | C=CC/C(=C/C(=O)NN)C(=O)O | 1.06 | -0.67 |
| furan | C=CCC1=CC(=O)O[C@]12O[C@H]1C=C[C@@H]2O1 | 1.38 | 0.53 |
| hydrogen fluoride | C=CCC1=CC(=O)OC1(O)F | 1.58 | -0.10 |